Computed barriers and reaction energies (gas phase, no zero-point energy; reactants and products apart; closed-shell steps only; from a machine-learned potential, ±0.6 kcal/mol)

CC(C)(Cl)[CH2:3]Cl.FC[CH:1]1C[SiH2:2]1 → CC(C)(Cl)[CH:3](Cl)[SiH2:2]C[CH2:1]CF (two become one): broken C1–Si2, C3–H4; formed C1–H4, Si2–C3; activation energy 60.2 kcal/mol, energy change -36.5 kcal/mol

CC(Cl)(CCl)[CH3:3].FC[CH:1]1C[SiH2:2]1 → CC(Cl)(CCl)[CH2:3][SiH2:2]C[CH2:1]CF (two become one): broken C1–Si2, C3–H4; formed C1–H4, Si2–C3; activation energy 65.8 kcal/mol, energy change -37.3 kcal/mol

* * *

C/C(=[CH:1]\Br)[NH:2][CH:3](C)[NH2:4] → CC([CH2:1]Br)=[NH:2].C[CH:3]=[NH:4] (fragmentation): broken N2–C3, N4–H5; formed C1–H5; activation energy 43.8 kcal/mol, energy change +12.6 kcal/mol

C/C(=C\Br)[NH:1]C(C)[NH2:2] → C/C(=C\Br)[N-:1]C(C)[NH3+:2] ([1,3] hydrogen shift): broken N1–H3; formed N2–H3; activation energy 48.4 kcal/mol, energy change +43.0 kcal/mol

C/C(=[CH:1]\Br)[NH:2][CH:3](N)[CH3:4] → CC([CH2:1]Br)=[NH:2].N[CH:3]=[CH2:4] (fragmentation): broken N2–C3, C4–H5; formed C1–H5; activation energy 50.4 kcal/mol, energy change +15.6 kcal/mol

C/C(=C\Br)[NH:1][CH:2](C)[NH2:3] → CC(=C\Br)/[N:1]=[CH:2]/C.[NH3:3] (loss of ammonia): broken N1–H4, C2–N3; formed N3–H4; activation energy 54.4 kcal/mol, energy change +12.8 kcal/mol

C/C(=[CH:1]\Br)[NH:2]C(C)N → C/C([CH2:1]Br)=[N:2]\C(C)N ([1,3] hydrogen shift): broken N2–H3; formed C1–H3; activation energy 58.5 kcal/mol, energy change -4.2 kcal/mol

* * *

C=NC(=C=C(CO)[OH:2])[NH2:1] → C=NC(=C=C(CO)[O-:2])[NH3+:1] ([1,5] hydrogen shift): broken O2–H3; formed N1–H3; activation energy 27.4 kcal/mol, energy change +23.3 kcal/mol

NC(N=[CH2:1])=[C:2]=C(O)CO → NC1=N[CH2:1]/[C:2]1=C(/O)CO (ring closure (ring of 4)): formed C1–C2; activation energy 27.4 kcal/mol, energy change -19.1 kcal/mol

C=NC(N)=[C:1]=C(CO)[OH:2] → C=N/C(N)=[CH:1]\C(CO)=[O:2] ([1,3] hydrogen shift): broken O2–H3; formed C1–H3; activation energy 35.8 kcal/mol, energy change -30.1 kcal/mol

C=N[C:1](N)=C=[C:2](O)[CH2:3][OH:4] → C=N[CH:1](N)C#[C:2]O.[CH2:3]=[O:4] (loss of formaldehyde): broken C2–C3, O4–H5; formed C1–H5; activation energy 60.8 kcal/mol, energy change +38.8 kcal/mol